Isomers, calculated energies in kJ/mol (gas phase, no zero-point energy; best shapes found; ±2 kJ/mol)

N[C@@H]1NCN2C=NBS[C@@H]12 < BS[C@H]1[C@H](N)NCN1C#N < BSCN(C#N)C/N=C/N < BSC(C=N)N(C#N)CN
0, 137, 148, 193

Cc1nc(C#CC=O)cs1 < CC1=NC(C2=CC2=O)=CS1 < CC1=NC(=C=C=C=O)CS1 < CC(=S)/N=C1\CC1=C=C=O
0, 16, 83, 271

C=C/C=N/C(=N)F < C=C/C=N\C(=N)F < N/C(F)=N\C1C=C1 < N=C(F)N1[C@H]2C[C@H]21
0, 13, 145, 182

CC1CCCC(N)=N1 < CC1CCCC(=N)N1 < C=CCCCC(=N)N < CCCC(C)N=C=N < CC1CCC=C([NH3+])[N-]1
0, 2, 79, 81, 226

C[Si](C)(C)/C=C/C=O < C[Si](C)(C)C=C=CO < C[Si]1(C)CC1CC=O < C[Si]1(C)CC1/C=C\O < C[Si](C)(C)C1C=CO1
0, 92, 93, 114, 118

O=C1CNCC1O < OC1=CNCC1O < OC1=C(O)CNC1 < C=NCC(=O)CO < C=NCC(O)C=O < C=NC/C(O)=C/O < O[C@H]1CN2C[C@]12O
0, 45, 47, 52, 61, 81, 160